Substituent effects on [R]C=O with 1,3-butadiene (addition), calculated (gas phase, electronic energies; relative to separate molecules; lowest routes found; machine-learned potential, ±0.4 kcal/mol)

R = cyanomethyl: C=CC=C.N#CCC=O → C/C=C\CC(=O)CC#N

R,barrier relative to R = H / kcal/mol,reaction energy / kcal/mol
trifluoromethyl,-0.6,-28.4
H,0.0,-28.3
carboxymethyl,0.7,-28.5
cyanomethyl,1.0,-29.3
carboxy,1.4,-27.1
chloromethyl,2.1,-28.1
cyclopropyl,2.8,-27.7
methylthio,5.1,-27.4
phenyl,6.9,-25.8
hydroxy,7.0,-26.6
(R = H: 35.1 kcal/mol)